[R]C(C=C)OC(C)=O (loss of acetic acid): computed barriers for 5 substituents R (gas phase, no zero-point energy; closed-shell steps only; lowest routes found; from a machine-learned potential, ±0.7 kcal/mol)

R = silyl: C=CC([SiH3])OC(C)=O → C=C=C[SiH3].CC(=O)O

barrier, kcal/mol
C=CC(OC(C)=O)c1ccc(Cl)cc1 → C=C=Cc1ccc(Cl)cc1.CC(=O)O: 59
C=CC([SiH3])OC(C)=O → C=C=C[SiH3].CC(=O)O: 59
C=CC(CC#N)OC(C)=O → C=C=CCC#N.CC(=O)O: 65
C=CCOC(C)=O → C=C=C.CC(=O)O: 65
C=CC(OC(C)=O)C(F)(F)F → C=C=CC(F)(F)F.CC(=O)O: 68